Isomers by computed energy, kcal/mol (electronic energies, gas phase; best shapes found; ±0.7 kcal/mol)

| isomer | energy |
|---|---|
| CCC(CN(C)C)OP | 0 |
| CCC(CN(C)P)OC | 9 |
| COCC(C)CN(C)P | 10 |

---

| isomer | energy |
|---|---|
| CC(=C/C(N)=S)/C(F)=C\F | 0 |
| CC1=C(F)C(F)/C1=C(\N)S | 13 |
| CC1=C(C(N)=S)C1(F)CF | 14 |
| CC1=C(C(=N)S)C1(F)CF | 27 |
| CC(=C=C(N)S)/C(F)=C\F | 28 |
| C/C(C1=C(N)S1)=C(\F)CF | 32 |
| CC(=C=C([NH3+])[S-])/C(F)=C\F | 48 |